Easiest reactions found, calculated (gas phase, no zero-point energy; reactants and products apart; closed-shell steps only; machine-learned potential)

CNCC1=CCN1C
- C=C/C(CNC)=N/C: barrier 30.8 ± 0.6 kcal/mol, reaction energy -16.0 ± 0.6 kcal/mol  (ring opening)
- CN1CCC12CN2C: barrier 63.1 ± 0.6 kcal/mol, reaction energy 3.8 ± 0.6 kcal/mol

C=C/C(=C/N)C(O)CO
- N[C@@H]1CC=C1[C@H](O)CO: barrier 40.4 ± 0.6 kcal/mol, reaction energy 11.6 ± 0.6 kcal/mol  (ring closure (ring of 4))
- C=C/C(=C/O)CN.C=O: barrier 49.6 ± 0.6 kcal/mol, reaction energy 23.3 ± 0.7 kcal/mol  (loss of formaldehyde)
- C/C=C(/C=N)C(O)CO: barrier 59.7 ± 0.6 kcal/mol, reaction energy 0.3 ± 0.7 kcal/mol
- C/C=C1/[C@H](O)CO[C@@H]1N: barrier 65.5 ± 0.7 kcal/mol, reaction energy -6.2 ± 0.6 kcal/mol
- C=C[C@@H](C=N)[C@@H](O)CO: barrier 70.0 ± 0.7 kcal/mol, reaction energy 5.7 ± 0.6 kcal/mol  ([1,3] hydrogen shift)
- N/C=C1/CCOCC1O: barrier 72.9 ± 0.6 kcal/mol, reaction energy -6.3 ± 0.6 kcal/mol

O=N[C@@H]1C[C@@H](NS)C1=O
- N=O.O=C1C=CC1NS: barrier 50.7 ± 0.6 kcal/mol, reaction energy 30.5 ± 0.6 kcal/mol

C/C=C(\Cl)N1NS1.ON(Cl)CS
- CCC(Cl)(SCN(O)Cl)N1NS1: barrier 47.1 ± 2.2 kcal/mol, reaction energy -18.9 ± 0.8 kcal/mol  (addition)

C#CC(O)NN.C=C(C)NCl
- C/C(C/C=C/C(O)NN)=N\Cl: barrier 23.3 ± 0.8 kcal/mol, reaction energy -51.8 ± 0.8 kcal/mol  (addition)
- C=C(CC(=C)C(O)NN)NCl: barrier 31.8 ± 0.8 kcal/mol, reaction energy -39.1 ± 0.8 kcal/mol  (addition)

C#CCC(O)CC(C)=O
- C=C=C.CC(=O)CC=O: barrier 48.2 ± 0.4 kcal/mol, reaction energy 19.1 ± 0.4 kcal/mol
- C#CCC(O)/C=C(/C)O: barrier 57.5 ± 0.4 kcal/mol, reaction energy 8.8 ± 0.4 kcal/mol
- C[C@@]1(O)C=C=C[C@H](O)C1: barrier 62.4 ± 0.4 kcal/mol, reaction energy 23.0 ± 0.4 kcal/mol
- C[C@@H]1C[C@@H](O)C=C=CO1: barrier 63.9 ± 0.4 kcal/mol, reaction energy 21.5 ± 0.4 kcal/mol
- C#C/C=C/CC(C)=O.O: barrier 70.6 ± 0.4 kcal/mol, reaction energy 15.1 ± 0.4 kcal/mol  (loss of water)
- C#CCC=O.CC(C)=O: barrier 91.6 ± 0.4 kcal/mol, reaction energy 18.2 ± 0.4 kcal/mol  (loss of acetone)
- C#CC.CC(=O)CC=O: barrier 98.6 ± 0.4 kcal/mol, reaction energy 17.7 ± 0.4 kcal/mol

CC1(Br)SC1=O.OCC1(Br)C=C1
- C[C@@]1(Br)SC=C[C@](Br)(CO)C1=O: barrier 49.9 ± 0.8 kcal/mol, reaction energy -75.0 ± 0.8 kcal/mol

Nn1oooc(=O)o1.O=NCCCO
- NN1OOOC(O)(OCCCN=O)O1: barrier 33.4 ± 1.0 kcal/mol, reaction energy -9.1 ± 1.0 kcal/mol  (addition)

C=N[C@@H]1C[C@@H]1Cl
- C/N=C\C=C/Cl: barrier 49.4 ± 0.4 kcal/mol, reaction energy -10.3 ± 0.4 kcal/mol

C[C@@](N)(Cl)[C@H](N)CO
- C=C(N)C(N)CO.Cl: barrier 25.8 ± 0.6 kcal/mol, reaction energy 21.7 ± 0.6 kcal/mol  (loss of hydrogen chloride)
- C/C(N)=C(\N)CO.Cl: barrier 74.0 ± 0.6 kcal/mol, reaction energy 22.1 ± 0.6 kcal/mol  (loss of hydrogen chloride)
- C=C(N)C(C)(N)Cl.O: barrier 76.2 ± 0.6 kcal/mol, reaction energy 8.5 ± 0.6 kcal/mol  (loss of water)
- C=C(Cl)C(N)CO.N: barrier 77.6 ± 0.6 kcal/mol, reaction energy 22.5 ± 0.6 kcal/mol  (loss of ammonia)
- C=O.CC(N)(Cl)CN: barrier 97.9 ± 0.6 kcal/mol, reaction energy 19.6 ± 0.6 kcal/mol  (loss of formaldehyde)

CC(O)C(=O)F.CNCC(O)Br
- C[C@@H](O)[C@@](O)(F)N(C)C[C@@H](O)Br: barrier 36.9 ± 0.9 kcal/mol, reaction energy -4.4 ± 0.8 kcal/mol  (addition)
- CNC[C@@H](Br)OC(=O)[C@H](C)O.F: barrier 45.6 ± 0.8 kcal/mol, reaction energy -3.1 ± 0.8 kcal/mol

CC1(SN)C=N1.S/C=C\CS
- C[C@@]1(SN)CN1[C@H](C=S)CS: barrier 28.2 ± 0.8 kcal/mol, reaction energy -26.2 ± 0.8 kcal/mol  (addition)
- C[C@@]1(SN[C@H](S)CCS)C=N1: barrier 55.4 ± 0.8 kcal/mol, reaction energy -18.8 ± 0.8 kcal/mol  (addition)